Computed reactions and their energies (gas phase, no zero-point energy; products apart; ±0.4 kcal/mol)

C=CC(S)NN
- C=CC([S-])[NH2+]N: ΔE 20.0 kcal/mol  ([1,3] hydrogen shift)
- C=C/C=N/N.S: ΔE 6.4 kcal/mol  (loss of hydrogen sulfide)
- C=CC(=N)S.N: ΔE -16.8 kcal/mol  (loss of ammonia)
- C[C@@H]1[C@H](S)N1N: ΔE 9.6 kcal/mol
- C=CC(N)NS: ΔE -12.2 kcal/mol